Easiest reactions found, calculated (gas phase, electronic energies; relative to separate molecules; products apart, ions in contact; closed-shell steps only; machine-learned potential)

reaction, barrier, reaction energy (eV)
C#CC(C)=[OH+]>>C=C1[O+]=C1C,2.21 ± 0.01,1.04 ± 0.01
C#CC(C)=[OH+]>>C#CC1C[OH+]1,3.08 ± 0.01,1.47 ± 0.01
C#CC(C)=[OH+]>>C#CC(=C)[OH2+],3.14 ± 0.01,1.18 ± 0.01
C#CC(C)=[OH+]>>CC#CC=[OH+],4.07 ± 0.01,0.02 ± 0.01
CCC(CF)OCF>>C=C(CC)OCF.F,2.90 ± 0.02,0.50 ± 0.02
CCC(CF)OCF>>CC/C=C\F.OCF,3.08 ± 0.02,0.86 ± 0.02
CCC(CF)OCF>>CC/C=C/F.OCF,3.25 ± 0.02,0.89 ± 0.02
CCC(CF)OCF>>C=O.CCC(F)CF,3.46 ± 0.03,0.75 ± 0.02
CCC(CF)OCF>>CCC(=O)CF.CF,3.90 ± 0.03,0.44 ± 0.02
CCC(CF)OCF>>C/C=C/OCF.CF,4.04 ± 0.09,1.16 ± 0.02
CCC(CF)OCF>>CC(CF)COCF,4.11 ± 0.03,0.08 ± 0.02
CCC(CF)OCF>>C=C.CF.O=CCF,4.44 ± 0.02,1.92 ± 0.02
BrC1CNSC1.C=C(F)N=O>>[O-]/[NH+]=C(\F)CN1CC(Br)CS1,0.96 ± 0.04,-0.66 ± 0.03
BrC1CNSC1.C=C(F)N=O>>BrC1C=[S+]NC1.C=C(F)[N-]O,1.57 ± 0.09,1.03 ± 0.09
BrC1CNSC1.C=C(F)N=O>>C[C@](F)(N=O)N1C[C@H](Br)CS1,2.16 ± 0.03,-1.05 ± 0.03
C=C([C@H](C)O)[C@H](C)S>>C[C@H](O)[C@]1(C)S[C@H]1C,2.27 ± 0.02,-0.40 ± 0.02
C=C([C@H](C)O)[C@H](C)S>>C=CC(=C)C(C)O.S,2.60 ± 0.02,0.87 ± 0.02
C=C([C@H](C)O)[C@H](C)S>>C[C@H](S)[C@@]1(C)C[C@@H]1O,3.46 ± 0.09,0.35 ± 0.02
C=C([C@H](C)O)[C@H](C)S>>C=CC(C)S.CC=O,3.47 ± 0.09,0.65 ± 0.02
CCCCNSCC>>CC=S.CCCCN,2.47 ± 0.02,0.57 ± 0.02
CCCCNSCC>>CCCC=N.CCS,2.93 ± 0.09,0.35 ± 0.02
CCCCNSCC>>C=CCC.CCSN,3.38 ± 0.02,0.78 ± 0.02
CCCCNSCC>>C=C.CCCCNS,3.50 ± 0.02,1.23 ± 0.02
CCCCNSCC>>CCC1CN1.CCS,3.74 ± 0.09,1.03 ± 0.02
CCC#C/N=N/O>>CCC#CNN=O,1.43 ± 0.02,0.02 ± 0.02
CCC#C/N=N/O>>C/C=C\[C]/N=N/O,3.09 ± 0.02,0.51 ± 0.02
CCC#C/N=N/O>>CC=C=C=NNO,3.31 ± 0.02,0.68 ± 0.02
CCC#C/N=N/O>>ONN=C=C1CC1,3.65 ± 0.02,1.02 ± 0.02